Calculated reactions, lowest barriers found (electronic energies, gas phase; products apart; closed-shell steps only; ±0.6 kcal/mol)

Start: CNC(C)O/N=C/F

| product | barrier (kcal/mol) | reaction energy (kcal/mol) | kind |
|---|---|---|---|
| C/C=N\C.O/N=C/F | 42.5 | 17.1 |  |
| C/C=N/C.O=NCF | 50.0 | 29.9 |  |

Start: O=C(F)/C=C/C(O)CCl

| product | barrier (kcal/mol) | reaction energy (kcal/mol) | kind |
|---|---|---|---|
| O[C@@H](CCl)[C@H]1C=C(F)O1 | 61.6 | 39.0 | ring closure (ring of 4) |
| C=C(O)/C=C/C(=O)F.Cl | 63.5 | 9.8 | loss of hydrogen chloride |
| O/C(F)=C\[C@@H]1[C@H](O)[C@@H]1Cl | 70.6 | 30.9 |  |
| O=C(F)C[C@@H]1O[C@@H]1CCl | 72.6 | 13.5 |  |
| O.O=C(F)/C=C/C=C/Cl | 74.4 | 9.9 | loss of water |
| OC(F)=C=CC(O)CCl | 79.6 | 42.7 | [1,3] hydrogen shift |
| CCl.O=C/C=C/C(=O)F | 96.9 | 16.5 | loss of chloromethane |
| C=CC(=O)F.O=CCCl | 97.0 | 19.1 |  |

Start: OC1=C2CC=C(CN1)O2

| product | barrier (kcal/mol) | reaction energy (kcal/mol) | kind |
|---|---|---|---|
| O=C1NCC2=CCC1O2 | 22.3 | -50.5 | [1,3] hydrogen shift |
| NCC1=CCC(=C=O)O1 | 37.1 | -38.5 |  |
| O=C1NC[C@@]23CC[C@@]12O3 | 41.2 | -42.9 |  |
| OC1=NC[C@@]23CC[C@@]12O3 | 66.5 | -29.8 |  |